[1,2] hydrogen shift, calculated barrier and reaction energy (gas phase, electronic energies; closed-shell steps only)

(barrier, reaction energy; kJ/mol)
CO[C]CO>>CO/C=C\O  66 ± 1  -224 ± 1
C#CCC[C]OC>>C#CC/C=C/OC  98 ± 1  -200 ± 1
CO[C]CCC(C)=O>>CO/C=C/CC(C)=O  100 ± 1  -196 ± 1
CO[C]CS>>CO/C=C/S  103 ± 1  -195 ± 2
COC1=C(O)OCB(C)C1>>COC1=C[BH-](C)C[O+]=C1O  118 ± 3  79 ± 3
NCc1cc[nH]c1S>>NCC1=CC=[NH+]C1[S-]  180 ± 2  127 ± 2
C#C[SiH2]C(C)(C)SO>>C#C[SiH2]C(C)(C)[SH]=O  251 ± 2  52 ± 2
CC1NN=C1C(=S)C(=O)Cl>>CC1N=[NH+]/C1=C(/[S-])C(=O)Cl  253 ± 3  27 ± 3
C=C1NC=C(N)C1=O>>C=C1[N-]CC(=[NH2+])C1=O  270 ± 9  166 ± 9
CC1COC=C1Cl>>C[C@H]1CO[C][C@H]1Cl  286 ± 2  165 ± 2
O=C=CC1=NNCC1>>O=C=CC1=[NH+][N-]CC1  286 ± 2  115 ± 2
C/N=C\[C@H](Br)[C@@H](C)Cl>>CN[C][C@H](Br)[C@@H](C)Cl  351 ± 2  97 ± 2